Isomers by computed energy, kJ/mol (gas phase, no zero-point energy; best shapes found; from a machine-learned potential)

OC1(CCl)CCCC1=S < CCCC(=S)C(=O)CCl < CCCC(=S)/C(O)=C\Cl < CC/C=C1/SC1(O)CCl < CCCC1(S)O/C1=C/Cl
0, 43 ± 3, 65 ± 3, 101 ± 3, 182 ± 3

O/C=N\c1sccc1F < C#CC(F)C(=S)/N=C\O < C#CC(F)/C(S)=N/C=O < C#C/C(F)=C(S)/N=C\O
0, 178 ± 3, 184 ± 3, 203 ± 3

C=CC1=C(C)OC=CS1 < C=C1OC=CS/C1=C/C < C=C=C1SC[C@H]2O[C@@]12C < C=CC(=S)C1(C)C=CO1
0, 10 ± 3, 72 ± 3, 109 ± 3

NC1CN=S=N1 < C=N/[N+]([S-])=C\N < NC1CN=[N+]1[S-] < NC1C[N+]([S-])=N1 < N=CCN1NS1 < NC1CN2SN12
0, 59 ± 2, 86 ± 2, 97 ± 2, 168 ± 2, 175 ± 2

BCc1ncco1 < B/C=C1\N=CCO1 < BC=C=NCC=O < C=C[N+]12[BH2-]C1C2=O < [BH2-]=CC1=[O+]C[C]N1
0, 40 ± 2, 95 ± 2, 140 ± 2, 154 ± 2

C/N=C(/C(C)[SiH3])N(C)C=C=N < C/N=C(/C(C)[SiH3])N1C[C]NC1 < C=N[C@]1([C@@H](C)[SiH3])N[C]CN1C
0, 26 ± 3, 49 ± 3

CC(=O)C1=CNC(C[SiH3])=NC1 < C/C(O)=C1/C=NC(C[SiH3])=NC1 < CC(=O)C12CN=C(C[SiH3])N1C2 < CC(=O)C1=CNC(C[SiH3])=[NH+][CH-]1
0, 64 ± 3, 90 ± 3, 190 ± 19

NCB1CC(OCBr)O1 < NCBCC(=O)OCBr < C=[O+][BH-](CN)CC(=O)Br < [NH2+]=C[BH-]1CC(OCBr)O1 < NCB/C=C(\O)OCBr
0, 54 ± 3, 79 ± 3, 81 ± 3, 112 ± 3

C=CC(=O)N=N < N=NC1=CCO1 < N=[N+]=C=CC[O-]
0, 120 ± 2, 346 ± 9

CC(C)C(=S)C1=NCS1 < C=NC(=S)C(=S)C(C)C < CC(C)C1=[S+]CN=C1[S-]
0, 13 ± 3, 19 ± 9